Calculated relative energies of isomers, eV (electronic energies, gas phase; best shapes found; from a machine-learned potential, ±0.03 eV)

isomer,energy
CC(=O)/N=C/OC(C)Cl,0.00
CC(Cl)O/C=N/CC=O,0.73
C[C@H](Cl)O/C=N/[C@H]1CO1,1.48